Computed reactions, easiest found (gas phase, electronic energies; products apart; machine-learned potential)

CC(C)[C@H]1C2=C([C@H](C)O)[C@@]21[SiH3]

| product | barrier (kJ/mol) | reaction energy (kJ/mol) | kind |
|---|---|---|---|
| CC(C)/C=C1C([SiH3])=C/1C(C)O | 114 ± 3 | -97 ± 3 | ring opening |
| CC(C)/C=C1C([SiH3])=C\1C(C)O | 181 ± 9 | -102 ± 3 | ring opening |
| CC(C)C1=C([SiH3])C(C(C)O)=C1 | 190 ± 3 | -76 ± 3 |  |
| CC=C1C2=C1C2C(C)C.O[SiH3] | 255 ± 9 | 79 ± 3 |  |